Substituent effects on [R]CF with cyclopentadiene (addition), computed (electronic energies, gas phase; relative to separate molecules; closed-shell steps only; lowest routes found; ±0.6 kcal/mol)

R = aminomethyl: C1=CCC=C1.NCCF → NC[C@H](F)[C@@H]1C=CCC1

| R | barrier relative to R = H (kcal/mol) | reaction energy (kcal/mol) |
|---|---|---|
| carboxy | -8.7 | -22.4 |
| cyanomethyl | -1.5 | -23.1 |
| aminomethyl | -1.4 | -22.1 |
| methoxy | -1.1 | -24.2 |
| fluoro | -0.4 | -24.8 |
| H | 0.0 | -21.8 |
(R = H: 57.5 kcal/mol)